[3+2] cycloaddition: 25 computed examples (electronic energies, gas phase; relative to separate molecules)

barrier, reaction energy in eV
C#[N+][O-].O=C1C=CC(=O)C(CCO)=C1>>O=C1C=CC(=O)[C@@]2(CCO)C=NO[C@@H]12  0.69 ± 0.04  -1.39 ± 0.04
O=C1C=CC(=O)C(C(F)F)=C1.O=[O+][O-]>>O=C1C=CC(=O)[C@@]2(C(F)F)OOO[C@@H]12  0.37 ± 0.04  -1.86 ± 0.04
CC(C)(C)C1=CC(=O)C=CC1=O.O=[O+][O-]>>CC(C)(C)C1=CC(=O)[C@@H]2OOO[C@@H]2C1=O  0.22 ± 0.03  -1.88 ± 0.03
C#[N+][O-].O=C1C=CC(=O)C(O)=C1>>O=C1C=CC2(OC=NO2)C(O)=C1  0.83 ± 0.04  -1.07 ± 0.04
C#[N+][O-].O=C1C=CC(=O)C(C2CC2)=C1>>O=C1C=CC2(C=C1C1CC1)OC=NO2  0.64 ± 0.04  -1.20 ± 0.04
O=C1C=CC(=O)C=C1.[N-]=[N+]=N>>O=C1C=CC(=O)[C@@H]2N=NN[C@H]12  0.81 ± 0.03  -0.71 ± 0.03
C#[N+][O-].O=C1C=CC(=O)C(c2cccs2)=C1>>O=C1C=CC2(OC=NO2)C(c2cccs2)=C1  0.58 ± 0.05  -1.27 ± 0.05
C=[N+](C)[O-].O=C1C=CC(=O)C(B(O)O)=C1>>CN1C[C@@H]2C(=O)C=C(B(O)O)C(=O)[C@@H]2O1  0.53 ± 0.05  -1.02 ± 0.05
CN=[N+]=[N-].COC1=CC(=O)C=CC1=O>>CO[C@@]12N=NN(C)[C@@H]1C(=O)C=CC2=O  0.89 ± 0.04  -0.64 ± 0.04
C=[O+][O-].O=C1C=CC(=O)C(C2CO2)=C1>>O=C1C([C@@H]2CO2)=CC(=O)[C@@H]2COO[C@H]12  -0.14 ± 0.02  -2.44 ± 0.02
CN=[N+]=[N-].O=C1C=CC(=O)C=C1>>CN1N=NC2(C=CC(=O)C=C2)O1  1.47 ± 0.04  0.79 ± 0.04
C=CCC1=CC(=O)C=CC1=O.O=[O+][O-]>>O=C1C=CC(=O)C(CC2COOO2)=C1  0.20 ± 0.02  -2.46 ± 0.03
O=C1C=CC(=O)C(c2ccncc2)=C1.O=[O+][O-]>>O=C1C=CC(=O)[C@@]2(c3ccncc3)OOO[C@@H]12  0.24 ± 0.05  -1.79 ± 0.05
C=[N+]=[N-].O=C1C=CC(=O)C(O)=C1>>O=C1C=CC2(C=C1O)CN=NO2  0.70 ± 0.04  -0.16 ± 0.04
C=[N+](C)[O-].O=C1C=CC(=O)C(S)=C1>>CN1C[C@@H]2C(=O)C=C(S)C(=O)[C@@H]2O1  0.30 ± 0.04  -1.03 ± 0.04
C#[N+][O-].O=C1C=CC(=O)C(CO)=C1>>O=C1C=CC(=O)[C@@]2(CO)C=NO[C@@H]12  0.57 ± 0.04  -1.49 ± 0.04
C=CCC1=CC(=O)C=CC1=O.O=[O+][O-]>>C=CCC1=CC(=O)[C@@H]2OOO[C@@H]2C1=O  0.27 ± 0.02  -1.85 ± 0.03
C=[N+](C)[O-].O=C1C=CC(=O)C=C1>>CN1C[C@@H]2C(=O)C=CC(=O)[C@@H]2O1  0.83 ± 0.09  -1.01 ± 0.04
C#[N+][O-].N#CCC1=CC(=O)C=CC1=O>>O=C1C=CC(=O)C(Cc2ncno2)=C1  0.70 ± 0.04  -2.30 ± 0.04
C=[N+]=[N-].O=C1C=CC(=O)C(OC(F)(F)F)=C1>>O=C1C=CC2(C=C1OC(F)(F)F)N=NCO2  0.69 ± 0.05  -0.71 ± 0.05
O=C1C=CC(=O)C(CO)=C1.O=[O+][O-]>>O=C1C=CC2(OOOO2)C(CO)=C1  1.11 ± 0.02  0.58 ± 0.02
C#[N+][O-].O=C1C=CC(=O)C(S)=C1>>O=C1C(S)=CC(=O)[C@@H]2C=NO[C@H]12  0.40 ± 0.04  -1.56 ± 0.04
C=[N+]=[N-].O=C1C=CC(=O)C(O)=C1>>O=C1C=CC2(N=NCO2)C(O)=C1  0.79 ± 0.04  -0.60 ± 0.04
CC(C)C1=CC(=O)C=CC1=O.O=[O+][O-]>>CC(C)C1=CC(=O)[C@@H]2OOO[C@@H]2C1=O  0.27 ± 0.02  -1.87 ± 0.03
CN=[N+]=[N-].COCC1=CC(=O)C=CC1=O>>COCC1=CC(=O)[C@@H]2[C@@H](N=NN2C)C1=O  0.70 ± 0.05  -0.83 ± 0.05